Computed activation energies (gas phase, no zero-point energy; relative to separate molecules; machine-learned potential, ±0.6 kcal/mol)

N[C@]1(O)NNC[C@@H]1Cl
1. NNCC(Cl)C(N)=O; Ea = 36.0 kcal/mol
2. NC1=NNCC1Cl.O; Ea = 43.7 kcal/mol  (loss of water)
3. N=C1NNCC1Cl.O; Ea = 43.9 kcal/mol  (loss of water)
4. N.O=C1NNCC1Cl; Ea = 44.3 kcal/mol  (loss of ammonia)
5. N[C@@]1(Cl)NNC[C@H]1O; Ea = 51.3 kcal/mol
6. N=C(O)C(Cl)CNN; Ea = 53.4 kcal/mol
7. Cl.NC1(O)C=CNN1; Ea = 66.6 kcal/mol  (loss of hydrogen chloride)

---

CBC.NC1CO1
1. C.CBC1(N)CO1; Ea = 34.9 kcal/mol